Reactions found by calculation (gas phase, electronic energies; products apart; machine-learned potential)

CCC[CH:2](C(C)=[CH2:1])[CH2:3][NH2:4] → CCC[CH:2]=C(C)[CH3:1].[CH2:3]=[NH:4] (fragmentation): broken C2–C3, N4–H5; formed C1–H5; Ea = 51.6 ± 0.6 kcal/mol; reaction energy 21.7 ± 0.6 kcal/mol

C[C:2](C(CN)CC[CH3:3])=[CH2:1] → C[C:2]1([CH3:1])C(CN)CC[CH2:3]1 (rearrangement): broken C3–H4; formed C1–H4, C2–C3; Ea = 93.1 ± 0.6 kcal/mol; reaction energy -14.2 ± 0.6 kcal/mol

C=C(C)[CH:1](CCC)[CH2:2][NH2:3] → C=C(C)[CH2:1]CCC.[CH2:2]=[NH:3] (fragmentation): broken C1–C2, N3–H4; formed C1–H4; Ea = 108.0 ± 0.7 kcal/mol; reaction energy 22.8 ± 0.6 kcal/mol

O=CSN1CN[CH2:1][CH:2]1[F:3] → O=CSN1CN[CH:1]=[CH:2]1.[FH:3] (loss of hydrogen fluoride): broken C1–H4, C2–F3; formed F3–H4; Ea = 51.9 ± 0.6 kcal/mol; reaction energy 21.0 ± 0.6 kcal/mol

FC1CN[CH2:4][N:3]1[S:2]C=[O:1] → C([OH:1])=[S:2].FC1CN[CH:4]=[N:3]1 (fragmentation): broken S2–N3, C4–H5; formed O1–H5; Ea = 61.3 ± 0.6 kcal/mol; reaction energy 4.5 ± 0.6 kcal/mol

F[CH:4]1CNC[N:3]1[S:2]C=[O:1] → C([OH:1])=[S:2].F[C:4]1=[N:3]CNC1 (fragmentation): broken S2–N3, C4–H5; formed O1–H5; Ea = 67.8 ± 0.6 kcal/mol; reaction energy 11.0 ± 0.6 kcal/mol

CCC1=N[NH:1][CH:2]1C → CC/C(N=[NH:1])=[CH:2]\C (ring opening): broken N1–C2; Ea = 32.0 ± 0.5 kcal/mol; reaction energy -5.0 ± 0.5 kcal/mol

CC[C:1]1=[N:2][NH:3][CH:4]1C → CC[C:1]#[N:2].C[CH:4]=[NH:3] (retro-[2+2] cycloaddition): broken C1–C4, N2–N3; Ea = 40.0 ± 2.1 kcal/mol; reaction energy -23.3 ± 0.5 kcal/mol

CCC1=[N:1][NH:2]C1C → CCC1=[NH+:1][N-:2]C1C ([1,2] hydrogen shift): broken N2–H3; formed N1–H3; Ea = 68.9 ± 0.5 kcal/mol; reaction energy 28.7 ± 0.5 kcal/mol

CCNC(=C=[CH:2][Cl:3])N=[CH2:1] → CCN/C(C#[CH:2])=N/[CH2:1][Cl:3] ([1,5] shift of a group): broken C2–Cl3; formed C1–Cl3; Ea = 26.6 ± 0.6 kcal/mol; reaction energy -9.2 ± 0.6 kcal/mol

ClC=[C:2]=C(N=[CH2:1])NC[CH3:3] → Cl/C=[C:2]1/C(=N\[CH3:1])NC[CH2:3]1 (rearrangement): broken C3–H4; formed C1–H4, C2–C3; Ea = 82.5 ± 2.1 kcal/mol; reaction energy -37.7 ± 0.6 kcal/mol

ClC=[C:2]=C(N=[CH2:1])NC[CH3:3] → Cl/C=[C:2]1\C(=N/[CH3:1])NC[CH2:3]1 (rearrangement): broken C3–H4; formed C1–H4, C2–C3; Ea = 83.4 ± 2.1 kcal/mol; reaction energy -32.8 ± 0.6 kcal/mol

O=NC(=O)[SiH](Br)[C:1]1=[C:2]2[CH-][NH+:3]12 → O=NC(=O)[SiH](Br)[C:1]#[C:2]C=[NH:3] (rearrangement): broken C1–N3, C2–N3; Ea = 12.4 ± 2.1 kcal/mol; reaction energy -90.5 ± 2.1 kcal/mol

O=NC(=O)[SiH](Br)C1=[C:1]2[CH-:2][NH+:3]12 → O=NC(=O)[SiH](Br)C([C:1]#[CH:2])=[NH:3] (rearrangement): broken C1–N3, C2–N3; Ea = 14.9 ± 2.1 kcal/mol; reaction energy -82.1 ± 2.1 kcal/mol

CC(Br)[P:2](C)C[PH:1]C → CC(Br)[PH:2]1(C)C[P:1]1C (rearrangement): broken P1–H3; formed P1–P2, P2–H3; Ea = 49.0 ± 0.6 kcal/mol; reaction energy 40.7 ± 0.6 kcal/mol

CPCP(C)[CH:1]([CH3:2])[Br:3] → CPCP(C)[CH:1]=[CH2:2].[BrH:3] (loss of hydrogen bromide): broken C1–Br3, C2–H4; formed Br3–H4; Ea = 56.2 ± 0.6 kcal/mol; reaction energy 23.9 ± 0.6 kcal/mol

CPC[P:1](C)[CH:2]([CH3:3])[Br:4] → CPC[PH:1](C)([CH:2]=[CH2:3])[Br:4] (rearrangement): broken C2–Br4, C3–H5; formed P1–Br4, P1–H5; Ea = 74.6 ± 0.6 kcal/mol; reaction energy 17.7 ± 0.6 kcal/mol

CP[CH2:1][P:2](C(C)Br)[CH3:3] → CC(Br)[P:2]=[CH2:3].CP[CH3:1] (fragmentation): broken C1–P2, C3–H4; formed C1–H4; Ea = 95.3 ± 0.6 kcal/mol; reaction energy 31.6 ± 0.6 kcal/mol

CP(C[PH:2][CH3:1])C(Br)[CH3:3] → CP1C[PH:2][CH2:3]C1Br.[CH4:1] (loss of methane): broken C1–P2, C3–H4; formed C1–H4, P2–C3; Ea = 106.5 ± 0.6 kcal/mol; reaction energy 2.6 ± 0.6 kcal/mol